Substituent effects on [R]COC(=N)Cc1ccccc1, computed (gas phase, electronic energies; closed-shell steps only; lowest routes found; machine-learned potential, ±4 kJ/mol)

R = methyl: CCOC(=N)Cc1ccccc1 → CCOC#N.Cc1ccccc1

barrier, kJ/mol
COC(=N)Cc1ccccc1 → COC#N.Cc1ccccc1: 437
N=C(Cc1ccccc1)OCCO → Cc1ccccc1.N#COCCO: 444
CCOC(=N)Cc1ccccc1 → CCOC#N.Cc1ccccc1: 436
N=C(Cc1ccccc1)OC[SiH3] → Cc1ccccc1.N#COC[SiH3]: 436
COCCOC(=N)Cc1ccccc1 → COCCOC#N.Cc1ccccc1: 440